Computed reactant, transition state and product (electronic energies, gas phase; machine-learned potential, ±0.8 kcal/mol)

COCC(=O)CC(=O)C(N)=O → COCC1=CC(=O)C(N)(O)O1

Start (Å)
O -1.318 0.414 -1.629
C -0.326 0.048 -1.043
C -0.299 -1.283 -0.315
C -1.605 -1.467 0.404
O -2.354 -2.404 0.266
C 0.902 0.925 -0.997
O 2.040 0.167 -0.677
C 3.182 0.988 -0.557
C -1.938 -0.341 1.394
N -3.125 -0.496 1.996
O -1.148 0.568 1.581
H -0.174 -2.086 -1.038
H 0.526 -1.304 0.395
H 0.710 1.691 -0.236
H 1.006 1.420 -1.968
H 3.039 1.738 0.225
H 3.399 1.498 -1.500
H 4.017 0.346 -0.297
H -3.693 -1.285 1.746
H -3.449 0.192 2.648

Saddle point (Å), 38.7 kcal/mol above the start
O -1.270 1.007 -0.615
C -0.260 0.310 -0.507
C -0.238 -0.959 0.182
C -1.558 -1.457 0.508
O -2.156 -2.485 0.261
C 1.034 0.851 -1.082
O 2.123 0.008 -0.808
C 3.334 0.577 -1.247
C -2.169 -0.483 1.529
N -3.453 -0.443 1.748
O -1.303 0.164 2.182
H 0.546 -1.661 -0.057
H -0.404 -0.196 1.553
H 1.186 1.848 -0.653
H 0.891 0.976 -2.163
H 3.530 1.524 -0.735
H 3.318 0.760 -2.326
H 4.127 -0.127 -1.014
H -4.037 -1.044 1.191
H -3.849 0.160 2.446

Product (Å), 16.6 kcal/mol from the start
O -0.988 0.711 0.575
C 0.011 -0.042 0.079
C -0.014 -1.354 0.387
C -1.188 -1.571 1.204
O -1.615 -2.576 1.724
C 0.990 0.718 -0.742
O 1.997 -0.149 -1.177
C 2.946 0.526 -1.976
C -1.888 -0.186 1.341
N -3.193 -0.198 0.827
O -1.951 0.298 2.628
H 0.710 -2.088 0.083
H -1.062 0.321 2.992
H 1.398 1.537 -0.135
H 0.460 1.175 -1.588
H 3.427 1.334 -1.418
H 2.478 0.945 -2.871
H 3.695 -0.203 -2.269
H -3.233 -0.597 -0.098
H -3.588 0.732 0.827

Bond lengths, start to saddle to product (Å; atoms in order): C3-H13 1.09, 1.58, 3.27; O1-C9 3.18, 2.76, 1.48; O11-H13 2.78, 1.15, 0.96